Isomers, calculated energies in kcal/mol (gas phase, electronic energies; best shapes found; machine-learned potential)

BOCC#C  0.0
[BH3-]/[O+]=C/C#C  40.5 ± 0.3
[BH3-][O+]=C1C=C1  44.2 ± 0.3

O=C1C=CO[C@H](S)[C@H]1CS  0.0
OC1=C[C@@H]2O[C@H](S)[C@H]1CS2  4.7 ± 0.7
OC1=CCSC(OC=S)C1  5.3 ± 0.7
OC1=C[C@H](O)SC[C@@H]1C=S  9.7 ± 0.7

Cc1coc(O)c1  0.0
C/C(C=O)=C/C=O  9.9 ± 0.3
CC(=C=CO)C=O  30.3 ± 0.3
CC1=CO/C1=C\O  44.0 ± 0.3
CC1=C(C=O)C1O  47.2 ± 0.3

COC(=O)OCN  0.0
COC1(O)NCO1  35.0 ± 0.5
NCOC1(O)CO1  40.4 ± 0.5